Isomers by computed energy, kcal/mol (gas phase, electronic energies; best shapes found; ±0.7 kcal/mol)

C=CC(C)(C)C(Br)CC=O < C=CC(C)(C)C(Br)/C=C/O < C=CC(C)(C)/C=C/C(O)Br < CC(C)=CCC(O)/C=C/Br
0.0, 5.6, 7.2, 8.3